Calculated reaction path (gas phase, electronic energies; machine-learned potential, ±0.02 eV)

NC(CO)c1ccco1 → C=O.N/C=C1/CC=CO1 (loss of formaldehyde)

18
reactant, positions in Å
C 0.687 -0.629 0.752
C 1.369 -1.293 -0.448
N -0.018 -1.568 1.617
C -0.255 0.421 0.276
C -0.174 1.770 0.158
C -1.393 2.197 -0.465
C -2.114 1.073 -0.683
O -1.435 -0.024 -0.246
O 2.157 -0.382 -1.188
H 1.460 -0.126 1.335
H 2.049 -2.066 -0.093
H 0.607 -1.769 -1.075
H -0.803 -1.973 1.122
H 0.596 -2.329 1.881
H 0.644 2.383 0.494
H -1.689 3.201 -0.710
H -3.082 0.887 -1.108
H 1.593 0.357 -1.432

18
transition state, 2.15 eV above the reactant
C 0.518 -0.685 1.042
C 1.416 -1.014 -0.645
N -0.040 -1.889 1.533
C -0.317 0.306 0.539
C 0.108 1.555 -0.039
C -1.104 2.010 -0.755
C -2.011 1.035 -0.665
O -1.555 -0.028 0.105
O 1.813 0.038 -1.261
H 1.371 -0.320 1.598
H 2.178 -1.618 -0.139
H 0.609 -1.617 -1.089
H -0.825 -2.191 0.973
H 0.646 -2.630 1.566
H 0.674 2.252 0.571
H -1.222 2.934 -1.293
H -3.004 0.915 -1.055
H 0.945 1.076 -0.800

18
product, 1.30 eV relative to the reactant
C 0.501 -0.587 1.444
C 1.317 -1.155 -1.513
N -0.030 -1.790 1.925
C -0.168 0.254 0.653
C 0.199 1.614 0.115
C -1.018 1.915 -0.721
C -1.868 0.898 -0.622
O -1.433 -0.127 0.189
O 1.916 -0.257 -2.053
H 1.476 -0.305 1.810
H 1.835 -1.903 -0.894
H 0.229 -1.278 -1.623
H -0.844 -2.093 1.414
H 0.646 -2.531 2.010
H 0.345 2.348 0.909
H -1.174 2.805 -1.303
H -2.837 0.742 -1.064
H 1.110 1.582 -0.488

Bond lengths, start to saddle to product (Å; atoms in order): C1-C2 1.53, 1.94, 3.12; O9-H18 0.96, 1.43, 2.55; C5-H18 2.77, 1.23, 1.09


N=C1PC1OC=O → O=CNC(=P)C=O

11
reactant, positions in Å
N 0.830 -0.678 1.532
C -0.141 -0.692 0.727
P -1.403 -1.581 -0.256
C -0.750 0.202 -0.261
O -0.008 0.564 -1.401
C 1.180 1.182 -1.146
O 1.880 1.564 -2.029
H 0.948 -1.585 1.982
H -2.454 -1.261 0.635
H -1.437 0.965 0.083
H 1.405 1.265 -0.076

11
transition state, 0.88 eV above the reactant
N 0.888 -0.585 0.769
C -0.365 -0.710 0.424
P -1.400 -2.098 0.042
C -0.898 0.471 -0.173
O -0.094 1.388 -0.583
C 1.398 1.139 -0.455
O 1.980 0.826 -1.431
H 1.358 -1.455 0.992
H -2.600 -1.352 0.105
H -1.950 0.658 -0.329
H 1.734 1.666 0.429

11
product, -1.20 eV relative to the reactant
N 0.911 -0.532 -0.101
C -0.463 -0.490 0.027
P -1.356 -1.929 0.216
C -1.178 0.813 -0.064
O -0.662 1.876 -0.317
C 1.855 0.487 -0.063
O 3.030 0.228 -0.145
H 1.339 -1.446 -0.153
H -2.608 -1.276 0.243
H -2.261 0.728 0.110
H 1.443 1.488 0.038

Bond lengths, start to saddle to product (Å; atoms in order): P3-C4 1.90, 2.63, 2.76; O5-C6 1.36, 1.52, 2.89; N1-C6 3.28, 2.17, 1.39


CC#CCCN → C=C=CC.C=N

15
reactant, positions in Å
C 1.405 -1.375 -0.335
C 1.212 0.084 -0.768
N 0.251 -2.241 -0.518
C 0.127 0.731 -0.032
C -0.776 1.225 0.597
C -1.855 1.862 1.350
H 2.244 -1.796 -0.891
H 1.678 -1.396 0.721
H 2.141 0.637 -0.615
H 0.993 0.117 -1.838
H -0.540 -1.855 -0.017
H -0.015 -2.264 -1.494
H -1.959 1.411 2.335
H -1.653 2.923 1.484
H -2.804 1.761 0.828

15
transition state, 2.30 eV above the reactant
C 1.241 -1.526 -0.318
C 1.598 0.586 -0.620
N -0.028 -1.798 -0.028
C 0.427 0.969 -0.046
C -0.700 0.674 0.447
C -1.950 1.254 0.997
H 1.640 -1.739 -1.303
H 1.943 -1.551 0.504
H 2.519 0.677 -0.059
H 1.700 0.680 -1.695
H -0.550 -0.641 0.398
H -0.555 -1.949 -0.885
H -2.177 0.819 1.967
H -1.868 2.333 1.108
H -2.789 1.040 0.337

15
product, 1.01 eV relative to the reactant
C 1.124 -2.337 -0.464
C 1.562 1.264 -0.525
N -0.077 -2.710 -0.275
C 0.416 0.929 0.015
C -0.724 0.585 0.553
C -1.751 1.564 1.047
H 1.593 -2.250 -1.443
H 1.732 -2.078 0.398
H 2.445 1.404 0.084
H 1.654 1.418 -1.591
H -0.936 -0.475 0.649
H -0.527 -2.913 -1.166
H -1.946 1.413 2.108
H -1.421 2.589 0.897
H -2.695 1.424 0.520

Changing bonds at start, saddle and product (Å; atoms numbered as listed): C1-C2 1.53, 2.16, 3.63; N3-H11 1.01, 1.34, 2.57; C5-H11 3.15, 1.32, 1.09